Calculated reactions, lowest barriers found (gas phase, electronic energies; machine-learned potential, ±0.7 kcal/mol)

# C#CC1=C(N)COBC1=N
→ C=C=C=C(N)COBC#N: reaction energy 11.2 kcal/mol, barrier 46.0 kcal/mol
→ C=C=C1C(=N)BOCC1=N: reaction energy 7.8 kcal/mol, barrier 46.4 kcal/mol  ([1,5] hydrogen shift)
→ C=C=C1C(=N)BOC=C1N: reaction energy 6.1 kcal/mol, barrier 83.0 kcal/mol  ([1,5] hydrogen shift)
→ C#CC1=C(N)BOCC1=N: reaction energy -6.2 kcal/mol, barrier 89.2 kcal/mol  ([1,5] hydrogen shift)